Calculated reactions, lowest barriers found (electronic energies, gas phase; machine-learned potential)

C=C(C)C1(O)CCB1OC

| product | barrier (kJ/mol) | reaction energy (kJ/mol) |
|---|---|---|
| C=C(C)C(=[OH+])[B-]1(OC)CC1 | 90 ± 3 | 78 ± 3 |
| C=C(C)/C(O)=C\CBOC | 278 ± 3 | -5 ± 3 |
| COB=CCC(O)=C(C)C | 279 ± 3 | 78 ± 3 |
| COB1CCC12OC2(C)C | 285 ± 3 | 23 ± 3 |
| C=CC(O)(BOC)C(=C)C | 303 ± 3 | 23 ± 3 |
| C=C(C)C(=O)B(CC)OC | 305 ± 3 | -73 ± 3 |

N#Cc1ccc(/C=C(/N)[O-])cc1

| product | barrier (kJ/mol) | reaction energy (kJ/mol) |
|---|---|---|
| N#Cc1ccc([CH-]C(=N)O)cc1 | 168 ± 4 | 55 ± 4 |

C/C=C(/C=C(/C)O)C(C)CC

| product | barrier (kJ/mol) | reaction energy (kJ/mol) |
|---|---|---|
| CC/C(=C\C(C)=O)C(C)CC | 98 ± 2 | -42 ± 2 |
| CC[C@H](C)[C@@H]1[C@H](C)[C@H]1C(C)=O | 234 ± 2 | -27 ± 2 |

C/C=C1/NC=C(C)C2N=C12

| product | barrier (kJ/mol) | reaction energy (kJ/mol) |
|---|---|---|
| C/C=C1\[C]N=CC(C)=CN1 | 153 ± 9 | 39 ± 3 |
| CCC1=NC=C(C)C2N=C12 | 264 ± 3 | -24 ± 3 |
| C/C=C1/[N-]C=C(C)C2[NH+]=C12 | 299 ± 3 | 94 ± 9 |